Isomers by computed energy, kJ/mol (gas phase, no zero-point energy; best shapes found; ±3 kJ/mol)

C[N+]1=CC=CC1  0
C=C1C=[N+](C)C1  133
C#CC[N+](=C)C  201

CN[C@H](F)C1=C[C@@H](N)O[C@@H]1C  0
CN/C=C1\[C@@H](C)O[C@H](N)[C@H]1F  18
C=C([C@@H](F)NC)[C@@H](C)OC=N  42
CN[C@H](F)/C(=C/C=N)[C@@H](C)O  55
CN[C@H](F)[C@@H]1[C@H]2N[C@H]2O[C@@H]1C  81
CN[C@H](F)C1=C[C@@H](N)[OH+][C-]1C  303